Loss of chloride, calculated reaction energy (gas phase, no zero-point energy; relative to separate molecules; products in contact; closed-shell steps only; from a machine-learned potential, ±3 kJ/mol)

(reaction energy; kJ/mol)
CC(C)CS(=O)(=O)Cl.O=P(O)(O)O>>CC(C)C=S(=O)=O.O[P+](O)(O)O.[Cl-]  72
CNC.O=S(=O)(Cl)COC(F)(F)F>>C[NH+](C)COC(F)(F)F.O=S=O.[Cl-]  -147
NO.O=S(=O)(Cl)C[SiH3]>>O=S(=O)=C[SiH3].[Cl-].[NH3+]O  57
CC#CCS(=O)(=O)Cl.NN>>CC#CC[NH2+]N.O=S=O.[Cl-]  -109
CNC.COCCS(=O)(=O)Cl>>COCC[NH+](C)C.O=S=O.[Cl-]  -130
CN(C)C.CS(=O)(=O)Cl>>C=S(=O)=O.C[NH+](C)C.[Cl-]  50
CC(=O)CCS(=O)(=O)Cl.NO>>CC(=O)CC=S(=O)=O.[Cl-].[NH3+]O  83
CCCS(=O)(=O)Cl.CNC>>CCC=S(=O)=O.C[NH2+]C.[Cl-]  38
CNC.O=S(=O)(Cl)CF>>C[NH2+]C.O=S(=O)=CF.[Cl-]  94
CN.O=S(=O)(Cl)CC1CO1>>C[NH3+].O=S(=O)=CC1CO1.[Cl-]  54
NN.O=S(=O)(Cl)CC1CCC1>>N[NH2+]CC1CCC1.O=S=O.[Cl-]  -103
C/C=C(\C)N(C)C(C)Cl>>C=C[NH+](C)/C(C)=C/C.[Cl-]  146